Loss of ethanol, calculated reaction energy and barrier (electronic energies, gas phase; products apart; closed-shell steps only; machine-learned potential)

(reaction energy, barrier; eV)
CCOC12NNC=C1NCO2>>CCO.c1[nH]nc2c1NCO2  -0.25 ± 0.03  1.92 ± 0.03
CCOSC1C=CC1>>CCO.S=C1C=CC1  0.06 ± 0.02  2.45 ± 0.02
C=N[C@@]1(OCC)NO[C@@H]1C>>C=NC1=NOC1C.CCO  0.50 ± 0.03  2.49 ± 0.03
CCOC1(C)CP1CO>>C=C1CP1CO.CCO  1.19 ± 0.03  3.32 ± 0.03
C=C(C)C(O)SCC>>C=C(C)C=S.CCO  0.85 ± 0.02  3.32 ± 0.03
CCOC1(C)CP1CO>>CC1=CP1CO.CCO  1.27 ± 0.03  3.35 ± 0.03
CCC(F)(NO)C1CC1>>CCO.N=C(F)C1CC1  -0.70 ± 0.03  3.72 ± 0.09